Easiest reactions found, calculated (gas phase, electronic energies; products apart; closed-shell steps only; ±0.6 kcal/mol)

reaction, reaction energy, barrier (kcal/mol)
CCC1C=CN(C)[SiH2]1>>CC/C([SiH3])=C/C=N/C,+27.8,57.4
CCC1C=CN(C)[SiH2]1>>C=C.CN1CC=C[SiH2]1,+27.3,60.8
CCC1C=CN(C)[SiH2]1>>C=N/C=C\C([SiH3])CC,+30.9,80.2